Calculated barriers (gas phase, electronic energies; from a machine-learned potential, ±0.6 kcal/mol)

From CCC/C=N\OC(C)[SiH3]
  CC=O.CCC/C=N/[SiH3]   Ea = 42.2 kcal/mol  (loss of acetaldehyde)
  C=C[SiH3].CCCCN=O   Ea = 59.2 kcal/mol
  C=C.C=CNOC(C)[SiH3]   Ea = 68.2 kcal/mol  (loss of ethylene)